Easiest reactions found, calculated (electronic energies, gas phase; reactants and products apart; closed-shell steps only; machine-learned potential, ±0.7 kcal/mol)

# CP(C)CS(=O)(=O)Cl.F

| product | reaction energy (kcal/mol) | barrier (kcal/mol) | kind |
|---|---|---|---|
| CP(C)CS(=O)(O)(F)Cl | 31 | 35 | addition |
| CP(C)CS(=O)(=O)F.Cl | -5 | 44 |  |

# NN.O=S(=O)(Cl)CCCl

| product | reaction energy (kcal/mol) | barrier (kcal/mol) | kind |
|---|---|---|---|
| Cl.NNS(=O)(=O)CCCl | -8 | 20 |  |
| NNS(=O)(O)(Cl)CCCl | 40 | 48 | addition |
| Cl.N=N.O=S(O)CCCl | 19 | 48 | loss of hydrogen chloride |

# C#CCS(=O)(=O)Cl.C1=CCC=C1

| product | reaction energy (kcal/mol) | barrier (kcal/mol) | kind |
|---|---|---|---|
| O=S(=O)(Cl)CC1=C[C@H]2C=C[C@@H]1C2 | -38 | 20 | [4+2] cycloaddition |
| C#CCS(=O)(=O)C1=CC=CC1.Cl | -7 | 50 |  |
| C#CC=S(=O)(Cl)OC1CC=CC1 | 25 | 50 | addition |

# C#N.O=S(=O)(Cl)CC1CC1

| product | reaction energy (kcal/mol) | barrier (kcal/mol) | kind |
|---|---|---|---|
| N=COS(=O)(Cl)=CC1CC1 | 44 | 55 | addition |
| O=S1(O)(Cl)CC2(C=N1)CC2 | 25 | 95 |  |